Addition: 15 computed examples (gas phase, no zero-point energy; relative to separate molecules; closed-shell steps only; machine-learned potential, ±0.8 kcal/mol)

barrier, reaction energy in kcal/mol
C=C1CC1N=O.N/C(Cl)=C\P | C[C@]1([C@H](P)C(=N)Cl)C[C@H]1N=O | 32.9 | -40.4
C#C/C(O)=N/O.O=C(Cl)C1NN1 | C=C(OC(Cl)=C1NN1)/C(O)=N/O | 56.0 | -0.7
Cc1c[nH]cn1.O=C(Br)/C=C\S | C[C@]1([C@H](S)CC(=O)Br)C=NC=N1 | 49.9 | -2.6
CN1C=CN1.CP1SC1C#N | CN1N=C[C@H]1C(=N)[C@H]1SP1C | 29.5 | -22.0
C=C1C(=O)C1Br.CC(C)N=C=N | C[C@H](CCC1=C(O)[C@@H]1Br)N=C=N | 57.4 | -22.7
CC(O)N=C=N.PCC/C=C\S | C[C@H](O)N=C=N[C@H](CS)CCP | 53.9 | -18.3
CC#CSC=O.FC1=CCBC1 | CC([C]SC=O)B1CC=C(F)C1 | 16.3 | 0.3
N#CC1=CCN1.O[C@H]1[C@@H](S)[C@@H]1Cl | N#C[C@@H]1NC[C@H]1S[C@@H]1[C@H](O)[C@H]1Cl | 53.3 | -26.0
C1=NPCCC1.C=C=[BH-]C#[O+] | [O+]#C[B-]#CCC1CCCPN1 | 34.5 | -10.2
C/C(N)=N/O.CC(=S)OCl | CC(=N)N(O)C(C)(S)OCl | 38.7 | 3.8
Cc1c[nH]cn1.O=C(Br)/C=C\S | CC1=NCNC1/C(=C/S)C(=O)Br | 57.5 | 3.8
C=C(Cl)C(C)O.CC#CSNS | C=C=C(SNS)[C@](C)(Cl)[C@H](C)O | 36.7 | -26.6
C=CN(C)C.C=CNONC | C=CNON(C)C(C)N(C)C | 42.2 | -18.4
C=NC(=S)OC.CC/C=C(\S)Br | C=N[C@](S)(OC)[C@@H](CC)C(=S)Br | 26.3 | -8.1
BCNC#CC.CPC(=O)CF | BCN/C(=C/C)O/C(=C/F)PC | 39.2 | -20.9